Loss of methane: 13 computed examples (gas phase, no zero-point energy; closed-shell steps only)

(barrier; kcal/mol)
C[C@]12C[C@H](CCN1)CN2 → C.C1CC2CNC(=N1)C2: 110.5 ± 0.6
CC/C(=C/P)NC → C.CCC(=N)C=P: 72.7 ± 2.1
CC1(N)CP1 → C.NC1=PC1: 87.8 ± 0.4
COC1=NC(C)C(N)=NC1 → C.COc1cnc(N)cn1: 68.8 ± 0.7
CCC1(CC(C)O)CC1 → C.CCC1(/C=C/O)CC1: 115.6 ± 0.4
BC1=NCCC1(C)C → BC1=C(C)CC=N1.C: 73.5 ± 0.6
CC(C)C(C)/C(Cl)=N\N → C.CC(C)/C=C(/Cl)N=N: 81.4 ± 0.6
C[C@H]([C@@H](N)F)[C@](C)(N)O → C.C[C@@H](C(N)=O)[C@@H](N)F: 81.7 ± 0.7
CC/C(C)=C/C(C)F → C.C=C(/C=C\F)CC: 87.2 ± 0.6
C=C(C)C[C@H](N)[C@H](C)S → C.C=C(C)CC(N)C=S: 93.0 ± 2.1
CC(C)C(C)/C(Cl)=N\N → C.CC(C)/C=C(\Cl)N=N: 72.5 ± 0.6
C[C@H]1CCN[C@](C)(O)S1 → C.CC1CCNC(=O)S1: 80.0 ± 0.7
[BH3-]O/C(OCBr)=[O+]\C → BOC(=O)OCBr.C: 48.0 ± 0.6